Lowest calculated barriers found (gas phase, electronic energies; reactants and products apart)

C=CC(N)(OO)/C(F)=C(\F)S

| product | barrier (kcal/mol) | reaction energy (kcal/mol) |
|---|---|---|
| C[C@@H]1[C@@](F)(C(F)=S)[C@@]1(N)OO | 39.8 ± 0.8 | -7.7 ± 0.8 |
| C[C@H]1[C@@](F)(C(F)=S)[C@@]1(N)OO | 41.6 ± 0.8 | -5.8 ± 0.8 |
| C=CC(=N)/C(F)=C(\F)S.OO | 44.1 ± 0.8 | +13.2 ± 0.8 |
| C=C/C(N)=C(/F)C(F)=S.OO | 46.7 ± 0.8 | -3.0 ± 0.8 |
| C=CC(N)(OO)C(F)=C=S.F | 57.8 ± 0.8 | +12.9 ± 0.8 |

---

CC1=NC(Cl)=CCS1

| product | barrier (kcal/mol) | reaction energy (kcal/mol) |
|---|---|---|
| C=C/C(Cl)=N\C(C)=S | 32.8 ± 0.6 | +14.8 ± 0.6 |
| CC1N=C(Cl)C=CS1 | 50.3 ± 0.6 | +0.5 ± 0.6 |
| C[C@]12N[C@@]1(Cl)C=CS2 | 61.1 ± 0.6 | +14.7 ± 0.6 |
| C=C1NC(Cl)=CCS1 | 64.7 ± 0.6 | +8.8 ± 0.6 |
| C=C1N=C(Cl)CCS1 | 65.8 ± 0.6 | +2.1 ± 0.6 |
| ClC1=CCSC2CN12 | 79.1 ± 2.1 | +30.2 ± 0.6 |

---

C=C=CC(=O)COCCl

| product | barrier (kcal/mol) | reaction energy (kcal/mol) |
|---|---|---|
| C#C/C=C(\O)COCCl | 47.4 ± 0.7 | +6.9 ± 0.6 |
| C=C=CC(=C)O.O=CCl | 58.2 ± 0.6 | +8.9 ± 0.6 |
| C=C=C=C(O)COCCl | 67.1 ± 0.7 | +19.5 ± 0.6 |
| C=C=C/C(O)=C\OCCl | 68.5 ± 0.6 | +13.7 ± 0.6 |

---

O=C(F)SSF.SC1(Cl)CNC1

| product | barrier (kcal/mol) | reaction energy (kcal/mol) |
|---|---|---|
| F.O=C(SSF)SC1(Cl)CNC1 | 36.4 ± 0.8 | -6.9 ± 0.8 |
| OC(F)(SSF)SC1(Cl)CNC1 | 41.7 ± 0.9 | -2.1 ± 0.8 |